Computed activation energies (gas phase, electronic energies; relative to separate molecules; closed-shell steps only)

C/C=C1/CC(CC)S1

| product | barrier (kJ/mol) |
|---|---|
| C/C=C/CC(=S)CC | 250 ± 9 |

C/C=C(\C)CC(Cl)Br

| product | barrier (kJ/mol) |
|---|---|
| C/C=C(C)/C=C/Br.Cl | 240 ± 2 |

CC1=CNOC1

| product | barrier (kJ/mol) |
|---|---|
| CC(C=N)C=O | 150 ± 9 |
| CC1[C]NOC1 | 244 ± 2 |

C#CC(Cl)(OC)C(C)C

| product | barrier (kJ/mol) |
|---|---|
| C#CC(OC)=C(C)C.Cl | 151 ± 3 |
| COC(=C=CCl)C(C)C | 155 ± 3 |
| COC1(C(C)C)C=C1Cl | 183 ± 3 |
| C=C=C(Cl)C(C)C.C=O | 214 ± 3 |
| CC(C)C1=C(Cl)CCO1 | 264 ± 3 |
| C=C=C(Cl)OC.C=CC | 270 ± 3 |
| COC=C=C(Cl)C(C)C | 284 ± 3 |

C=C=C(C)C(=C=C)OC

| product | barrier (kJ/mol) |
|---|---|
| C=C1C(=C)C(OC)=C1C | 104 ± 2 |
| C#C/C(OC)=C(/C)C=C | 162 ± 2 |
| C#CC1(C)C(C)=C1OC | 213 ± 2 |
| C#CC1(OC)C(C)=C1C | 216 ± 2 |
| C=C=C(C)C#CC.C=O | 222 ± 2 |
| C=C=C(C)C(=O)C(=C)C | 278 ± 8 |

C/C=C(Br)/N=N/C

| product | barrier (kJ/mol) |
|---|---|
| CC1C(Br)=NN1C | 139 ± 2 |
| C=N/N=C(/Br)CC | 245 ± 9 |
| C=NN/C(Br)=C/C | 267 ± 2 |

C=NC12CN1O2.N/N=C(/N)C=O

| product | barrier (kJ/mol) |
|---|---|
| N=N[C@@](N)(C=O)CN[C@@]12CN1O2 | 93 ± 4 |

CC(=C=O)N=S.CCN(S)C#N

| product | barrier (kJ/mol) |
|---|---|
| CCN(S)c1nsnc(C)c1=O | 115 ± 4 |
| CC(=C=O)[N-][SH+]C(C)N(S)C#N | 186 ± 9 |

C[C@@H]1P[C@@H]1O.C[C@]12N[C@H]1C2=O

| product | barrier (kJ/mol) |
|---|---|
| C[C@H]1[C@@H](O)P1O[C@H]1[C@@H]2N[C@@]21C | 223 ± 3 |

CN[C@@H]1CN(C)[C@@](N)(C=S)C1

| product | barrier (kJ/mol) |
|---|---|
| C=NCC(C/C(N)=C/S)NC | 159 ± 3 |
| C=S.CNC1CC(=N)N(C)C1 | 227 ± 3 |
| CNCC(CC(=N)C=S)NC | 230 ± 3 |
| C=N[C@@](N)(C=S)C[C@@H](C)NC | 360 ± 9 |
| C/N=C\CN(C)C(C)(N)C=S | 416 ± 3 |

C=C=C(N)C(C)(N)O

| product | barrier (kJ/mol) |
|---|---|
| C=C[C@@]1(N)O[C@]1(C)N | 144 ± 2 |
| C=C=C(N)C(C)=O.N | 161 ± 2 |
| C=C=C(N)C(C)=N.O | 223 ± 2 |
| C=C(N)O.CC#CN | 268 ± 2 |

C#COC(O)(F)N=C

| product | barrier (kJ/mol) |
|---|---|
| O=C=CC/N=C(\O)F | 68 ± 2 |
| C=C=O.C=NC(=O)F | 91 ± 2 |
| C#COC(=O)N=C.F | 146 ± 2 |
| C#CO.C=NC(=O)F | 182 ± 2 |